Calculated reactions, lowest barriers found (gas phase, no zero-point energy; products apart; closed-shell steps only)

product, barrier, reaction energy (eV)

**CC(=O)[C@@H]1CC[C@H](C)CC1**
C=CC(C)CC/C=C(/C)O	2.93 ± 0.02	1.40 ± 0.02
CC(O)=C1CCC(C)CC1	3.09 ± 0.02	0.46 ± 0.02
C=C=O.CC1CCCCC1	4.11 ± 0.02	1.24 ± 0.02


**F[C@H](Cl)[C@@H]1N=C(Cl)CO1**
O=C[C@@H](Cl)/N=C/[C@H](F)Cl	3.15 ± 0.03	0.46 ± 0.03
FC(Cl)C1=[NH+][C-](Cl)CO1	3.42 ± 0.03	1.90 ± 0.03
C=C(Cl)NC(=O)C(F)Cl	3.51 ± 0.03	-0.32 ± 0.03


**CC12N=C1CNO2**
CC1=[N+]=C1CN[O-]	1.35 ± 0.02	1.12 ± 0.09
C=C1N=C1C.N=O	1.64 ± 0.02	1.03 ± 0.09